Easiest reactions found, calculated (electronic energies, gas phase; reactants and products apart; machine-learned potential, ±0.6 kcal/mol)

reaction, reaction energy, barrier (kcal/mol)
CB(S)C=O.CCBr>>CC.C[B-](S)(Br)C#[O+],-26,47
CB(S)C=O.CCBr>>CB(S)[C@H](O)[C@H](C)Br,-19,77
OC(=C=CF)N1CC1>>C#CC(=O)N1CC1.F,-1,24
OC(=C=CF)N1CC1>>C1CN1.O=C=C=CF,12,36
OC(=C=CF)N1CC1>>C1=NC1.OC#CCF,40,61